[R]C=CC(C)=O with hydrogen fluoride (addition): calculated barriers against R (gas phase, electronic energies; relative to separate molecules; lowest routes found; from a machine-learned potential, ±0.7 kcal/mol)

R = 4-pyridyl: CC(=O)/C=C/c1ccncc1.F → C/C(O)=C/C(F)c1ccncc1

barrier, reaction energy (kcal/mol)
- allyl  19.9  -3.7
- 2-furyl  20.4  3.3
- 4-pyridyl  21.2  0.3
- H  22.7  -2.5
- methoxycarbonyl  25.8  -0.1